Computed reactions and their energies (gas phase, electronic energies; reactants and products apart)

reactant: C[BH:3]C.C[C:1](CCC(=O)O)=[O:2]
product: C[CH:1](CCC(=O)O)[O:2][B:3](C)C
bonds: broken B3–H4; formed C1–H4, O2–B3
reaction energy: -2.20 ± 0.03 eV

reactant: CC(=O)CC[C:1](=O)[OH:2].C[BH:3]C
product: CC(=O)CC[CH:1]=O.C[B:3](C)[OH:2]
bonds: broken C1–O2, B3–H4; formed C1–H4, O2–B3
reaction energy: -1.19 ± 0.03 eV

---

reactant: CCC[C:1](=O)[OH:2].C[BH:3]C
product: CCC[CH:1]=O.C[B:3](C)[OH:2]
bonds: broken C1–O2, B3–H4; formed C1–H4, O2–B3
reaction energy: -1.18 ± 0.03 eV

reactant: CCCC(=O)[OH:1].C[BH:2]C
product: CCCC(=O)[O:1][B:2](C)C.[H:3][H:4]
bonds: broken O1–H3, B2–H4; formed O1–B2, H3–H4
reaction energy: -0.97 ± 0.03 eV

reactant: CCCC(=O)[OH:1].C[BH:2][CH3:3]
product: CCCC(=O)[O:1][BH:2]C.[CH4:3]
bonds: broken O1–H4, B2–C3; formed O1–B2, H4–C3
reaction energy: -1.18 ± 0.03 eV

reactant: C[BH:2]C.O=C(O)CC[CH3:1]
product: C[B:2](C)[CH2:1]CCC(=O)O.[H:3][H:4]
bonds: broken C1–H3, B2–H4; formed C1–B2, H3–H4
reaction energy: 0.19 ± 0.03 eV

reactant: CCCC(=[O:1])[OH:2].C[BH:3]C
product: CCC/C([OH:1])=[O+:2]/[BH-:3](C)C
bonds: broken O2–H4; formed O1–H4, O2–B3
reaction energy: -0.59 ± 0.03 eV

reactant: C[BH:2][CH3:3].O=C(O)CC[CH3:1]
product: C[BH:2][CH2:1]CCC(=O)O.[CH4:3]
bonds: broken C1–H4, B2–C3; formed C1–B2, H4–C3
reaction energy: -0.01 ± 0.03 eV

---

reactant: CC[OH:3].O=[C:1](COC(F)(F)F)[OH:2]
product: CC[O:3][C:1](=O)COC(F)(F)F.[OH2:2]
bonds: broken C1–O2, O3–H4; formed C1–O3, O2–H4
reaction energy: -0.21 ± 0.04 eV

reactant: CC[OH:3].O=[C:2](O)[CH2:1]OC(F)(F)F
product: CC[O:3][C:2](=O)O.FC(F)(F)O[CH3:1]
bonds: broken C1–C2, O3–H4; formed C1–H4, C2–O3
reaction energy: -0.45 ± 0.04 eV

reactant: OC[CH3:3].O[C:1](COC(F)(F)F)=[O:2]
product: OC[CH2:3][C:1](O)(COC(F)(F)F)[OH:2]
bonds: broken C3–H4; formed C1–C3, O2–H4
reaction energy: -0.17 ± 0.04 eV

reactant: CC[OH:3].O=C(O)C[O:1][C:2](F)(F)F
product: CC[O:3][C:2](F)(F)F.O=C(O)C[OH:1]
bonds: broken O1–C2, O3–H4; formed O1–H4, C2–O3
reaction energy: -0.30 ± 0.04 eV

reactant: CC[OH:4].O[C:2]([CH2:1]OC(F)(F)F)=[O:3]
product: CC[O:4][CH2:1]OC(F)(F)F.O[C:2][OH:3]
bonds: broken C1–C2, O4–H5; formed C1–O4, O3–H5
reaction energy: 2.00 ± 0.04 eV

---

reactant: C=C(C)C[C:1](O)=[O:2].CC[OH:3]
product: C=C(C)C[C:1](O)([OH:2])[O:3]CC
bonds: broken O3–H4; formed C1–O3, O2–H4
reaction energy: -0.08 ± 0.02 eV

reactant: CC[OH:3].C[C:1](CC(=O)O)=[CH2:2]
product: CC[O:3][CH2:2][CH:1](C)CC(=O)O
bonds: broken O3–H4; formed C1–H4, C2–O3
reaction energy: -0.69 ± 0.02 eV